Calculated relative energies of isomers, kJ/mol (electronic energies, gas phase; best shapes found; ±2 kJ/mol)

NPCS/C=N/SN  0
NPC[NH2+]S/N=C/[S-]  119
NPCN[SH+]/N=C/[S-]  134